Loss of hydrogen chloride: 10 computed examples (electronic energies, gas phase; closed-shell steps only; ±3 kJ/mol)

(barrier; kJ/mol)
CNC(=S)C(Cl)PCCl → C/N=C(S)/C=P/CCl.Cl: 173
C/C=C(/OCC)C(Cl)C=N → C=C/C(=C\C=N)OCC.Cl: 221
CCOC(S)(Cl)Br → CCOC(=S)Br.Cl: 129
CC[C@@H](CCl)[C@H](C)N → C=C(CC)C(C)N.Cl: 245
BC1=CCC[C@@H](F)[C@]1(F)Cl → BC1=C(F)C(F)CC=C1.Cl: 176
C=C(F)C[C@@H](Cl)[C@@H]1C[C@H]1O → C=C(F)C/C=C1/CC1O.Cl: 281
CNC(=S)C(Cl)PCCl → C=PC(Cl)C(=S)NC.Cl: 237
CC=C=C(CO)CCl → C=C(C#CC)CO.Cl: 201
C[C@@H](ON)[C@@](C)(Cl)Br → C/C(Br)=C(\C)ON.Cl: 238
C[C@@H](Cl)[C@](C)(O)CF → C=CC(C)(O)CF.Cl: 244